Calculated relative energies of isomers, kJ/mol (gas phase, no zero-point energy; best shapes found; machine-learned potential, ±1.8 kJ/mol)

C[C@H]1SC[C@@H]1Br < C=CC(Br)CS < SC/C=C\CBr
0, 24, 28